Lowest calculated barriers found (gas phase, electronic energies; reactants and products apart)

Start: COC(C)N(C)C(N)=C=C=N
* COC(C)N(C)/C([NH3+])=[C-]/C#N, Ea = 45.0 ± 0.8 kcal/mol, ΔE = 22.8 ± 0.8 kcal/mol
* C/N=C(/N)C=C=N.C=COC, Ea = 51.2 ± 0.8 kcal/mol, ΔE = 8.7 ± 0.8 kcal/mol
* C=CN(C)C(N)=C=C=N.CO, Ea = 67.0 ± 0.8 kcal/mol, ΔE = 21.0 ± 0.8 kcal/mol


Start: CC#C[C@@H](CP)[C@H](C)[SiH2]C
* C=P.CC=C=CC(C)[SiH2]C, Ea = 45.6 ± 0.7 kcal/mol, ΔE = 25.2 ± 0.7 kcal/mol
* C=C[SiH2]C.CC=C=CCP, Ea = 59.5 ± 0.7 kcal/mol, ΔE = 25.1 ± 0.7 kcal/mol


Start: CC(N)CF.CCC(=O)C#N
* CC[C@@](O)(C#N)N[C@@H](C)CF, Ea = 32.5 ± 0.8 kcal/mol, ΔE = -13.4 ± 0.8 kcal/mol
* CCC([O-])=C=[NH+]C(C)(N)CF, Ea = 74.8 ± 2.1 kcal/mol, ΔE = 19.8 ± 0.8 kcal/mol